Lowest calculated barriers found (electronic energies, gas phase; relative to separate molecules; products apart, ions in contact; closed-shell steps only; ±0.7 kcal/mol)

Start: CO/C(F)=C/C(C)CCO
- CO[C@]1(F)C[C@H](C)CCO1: barrier 57 kcal/mol, energy change -31 kcal/mol
- C/C=C/C(F)OC.C=CO: barrier 58 kcal/mol, energy change 17 kcal/mol
- C=[O+][C-](F)CC(C)CCO: barrier 63 kcal/mol, energy change 48 kcal/mol
- C=CC(C)/C=C(\F)OC.O: barrier 71 kcal/mol, energy change 13 kcal/mol
- C=O.CO/C(F)=C/C(C)C: barrier 94 kcal/mol, energy change 18 kcal/mol
- CO[C@]1(F)C[C@H](C)C[C@H]1O: barrier 98 kcal/mol, energy change -25 kcal/mol


Start: C[C@H]1C[C@@H](C)N[C@@](C)(F)S1
- CC1=N[C@H](C)C[C@H](C)S1.F: barrier 28 kcal/mol, energy change 4 kcal/mol
- C.C[C@H]1C[C@@H](C)N=C(F)S1: barrier 102 kcal/mol, energy change 11 kcal/mol


Start: C=C/C=[NH+]/COC
- C=CC[NH+]=C.C=O: barrier 39 kcal/mol, energy change 14 kcal/mol
- C=C/C=N/C[OH+]C: barrier 41 kcal/mol, energy change 28 kcal/mol
- C=[NH+]/C=C\COC: barrier 48 kcal/mol, energy change 3 kcal/mol
- COC[NH+]1C=CC1: barrier 53 kcal/mol, energy change 22 kcal/mol
- C/C=C\[NH+]=C/OC: barrier 61 kcal/mol, energy change -9 kcal/mol


Start: B1CCC12CN2.O=NCC(=O)Cl
- O=NC[C@]1(Cl)OBCC[C@]12CN2: barrier 14 kcal/mol, energy change -72 kcal/mol
- O=NCC(=O)CCC1(BCl)CN1: barrier 22 kcal/mol, energy change -56 kcal/mol